Loss of hydrogen bromide: 12 computed examples (electronic energies, gas phase; products apart, ions in contact; closed-shell steps only)

reaction energy, barrier in kcal/mol
- NC1(Br)CCNC1 → Br.NC1=CNCC1: +22.0 ± 0.5, 24.1 ± 0.5
- CSCO[C@@H]1N[C@@H]1Br → Br.CSCOC1C=N1: +23.5 ± 0.6, 54.0 ± 0.6
- C#CC(Br)(CC)CF → Br.C#C/C(=C/F)CC: +16.1 ± 0.6, 51.6 ± 2.1
- BrC1CN=CS1 → Br.c1cscn1: +0.8 ± 0.5, 39.2 ± 0.4
- CCC1(Br)CC1 → Br.CC=C1CC1: +30.3 ± 0.5, 61.5 ± 0.4
- CC(C)(O)C(C)([OH2+])Br → Br.CC(=[OH+])C(C)(C)O: -7.6 ± 0.6, 27.0 ± 0.6
- N[C@@H]1CC[C@](O)(Br)N1 → Br.NC1CCC(=O)N1: -2.4 ± 0.6, 38.8 ± 0.6
- CC(=[NH2+])Br → Br.C=C=[NH2+]: +38.1 ± 0.3, 79.0 ± 0.3
- C=C(Br)C(N)OC → Br.C#CC(N)OC: +34.9 ± 0.5, 72.9 ± 0.5
- C#CC(Br)(CC)CF → Br.C#C/C(=C\C)CF: +15.3 ± 0.6, 51.4 ± 0.6
- CC(=[NH2+])Br → Br.CC#[NH+]: +23.6 ± 0.3, 61.2 ± 0.3
- C#CC(Br)(CC)CF → Br.C#C/C(=C\F)CC: +16.7 ± 0.6, 53.6 ± 2.1